[1,3] shift of a group: 10 computed examples (electronic energies, gas phase; closed-shell steps only)

(barrier, reaction energy; eV)
NSC(O)=C=CBr | NSC(Br)C#CO | 2.19 ± 0.02 | 0.47 ± 0.02
O=C=NC(O)N=O | O=N/C=N\C(=O)O | 2.42 ± 0.02 | 0.15 ± 0.09
C=CO/C(N=C)=N/C | C=N/C(CC=O)=N\C | 2.92 ± 0.03 | -0.43 ± 0.02
CC1=CC1(F)S | CC1(S)C=C1F | 2.32 ± 0.02 | 0.58 ± 0.02
CC1(C(=S)CF)CC1 | CC1=C(CF)SCC1 | 1.81 ± 0.09 | -1.01 ± 0.02
CC1(C#CS)CCO1 | CC1=C=C(S)OCC1 | 2.39 ± 0.02 | -0.05 ± 0.02
C[C@H]1CC[C@@H]1N=C=O | CC1C=NC(=O)CC1 | 3.36 ± 0.02 | -0.33 ± 0.02
CBSC=C=C(O)PC | CBS/C=C(\C)C(O)=P | 3.06 ± 0.03 | -0.87 ± 0.03
C=NSN=C=NC(O)F | C=NSN(C#N)C(O)F | 1.56 ± 0.03 | -0.34 ± 0.03
NC1=CSC1(F)Br | NC1=C(Br)SC1F | 3.36 ± 0.02 | -0.09 ± 0.02